Easiest reactions found, calculated (electronic energies, gas phase; relative to the pair in contact; closed-shell steps only; ±3 kJ/mol)

Reactions of C=C1C=CC(=[NH2+])C=C1.O
  CC1=C[CH+]C(N)=CC1O   energy change 139 kJ/mol, barrier 277 kJ/mol  (addition)
  C=C1C=CC(N)(O)C[CH+]1   energy change 228 kJ/mol, barrier 306 kJ/mol  (addition)
  C=C1C=CC(=[NH2+])C(O)C1   energy change 55 kJ/mol, barrier 315 kJ/mol  (addition)